Loss of hydrogen bromide: 6 computed examples (electronic energies, gas phase; products apart; closed-shell steps only; ±0.6 kcal/mol)

reaction energy in kcal/mol
C[C@H](S[SiH3])[C@](C)(Cl)Br | Br.C=C(Cl)C(C)S[SiH3] | 18
N#CC(N)Br | Br.N#CC=N | 18
C=CCC1(Br)CCS1 | Br.C=CCC1=CCS1 | 22
C/C(Br)=C(\C)C(C)C | Br.C=C=C(C)C(C)C | 32
C[C@H](S[SiH3])[C@](C)(Cl)Br | Br.C/C(Cl)=C(/C)S[SiH3] | 15
C=C(Br)C(C)C(C)(C)F | Br.C#CC(C)C(C)(C)F | 31